Calculated start, saddle point and product (electronic energies, gas phase; machine-learned potential, ±3 kJ/mol)

C=C/C=C\[C@H]1C[C@H]1CCl → C=C=C/C=C\CCCCl

20
reactant, positions in Å
C 0.458 0.846 1.244
C -0.824 1.587 1.019
C -0.807 0.073 0.986
C -1.030 -0.654 -0.292
C -0.174 -1.507 -0.875
C -0.997 2.344 -0.257
Cl -0.189 3.943 -0.154
C 1.126 -1.903 -0.356
C 1.944 -2.732 -1.013
H 1.179 0.882 0.441
H 0.880 0.837 2.236
H -1.284 2.045 1.882
H -1.267 -0.387 1.853
H -1.986 -0.490 -0.777
H -0.470 -1.969 -1.811
H -2.042 2.551 -0.476
H -0.548 1.819 -1.095
H 1.424 -1.513 0.608
H 2.897 -3.020 -0.605
H 1.668 -3.138 -1.977

20
transition state, 248 kJ/mol above the reactant
C -0.612 0.064 1.620
C 0.155 1.156 0.917
C -1.589 -0.680 0.753
C -1.198 -1.575 -0.181
C 0.161 -1.789 -0.607
C -0.542 1.976 -0.109
Cl 0.640 2.945 -1.041
C 1.136 -0.800 -0.656
C 2.216 -0.666 -1.463
H 0.123 -0.644 2.018
H -1.143 0.480 2.481
H 0.877 1.698 1.523
H -2.644 -0.575 0.966
H -1.951 -2.208 -0.637
H 0.432 -2.785 -0.939
H -1.243 2.690 0.323
H -1.081 1.344 -0.815
H 0.938 0.149 0.061
H 2.984 0.062 -1.245
H 2.299 -1.223 -2.385

20
product, 29 kJ/mol relative to the reactant
C -0.349 0.256 1.102
C 0.182 1.417 0.252
C -1.378 -0.578 0.404
C -1.161 -1.733 -0.241
C 0.115 -2.435 -0.420
C -0.912 2.402 -0.095
Cl -0.266 3.770 -1.048
C 1.310 -1.891 -0.472
C 2.504 -1.368 -0.563
H 0.493 -0.372 1.393
H -0.785 0.662 2.018
H 0.969 1.939 0.798
H -2.403 -0.223 0.434
H -2.019 -2.241 -0.663
H 0.057 -3.511 -0.546
H -1.363 2.832 0.796
H -1.688 1.944 -0.701
H 0.623 1.029 -0.665
H 3.115 -1.213 0.316
H 2.910 -1.072 -1.521

Changing bonds at start, saddle and product (Å; atoms numbered as listed): C2–C3 1.51, 2.54, 2.54; C8–H18 1.08, 1.21, 3.01; C2–H18 3.85, 1.54, 1.09


CP(C)[C@H]1C[C@H]1/C=C/S → CP(C)[C@H]1C[C@H]1CC=S ([1,3] hydrogen shift)

22
reactant, positions in Å
C -1.568 -0.588 -0.960
C -0.098 -0.769 -0.658
C -0.588 0.435 -1.443
C -0.539 1.798 -0.860
C -1.608 2.440 -0.384
P 0.467 -0.570 1.056
C 2.264 -0.337 0.741
C 0.491 -2.344 1.540
S -1.648 4.039 0.328
H -2.199 -0.314 -0.126
H -2.023 -1.247 -1.682
H 0.420 -1.521 -1.245
H -0.345 0.389 -2.497
H 0.429 2.289 -0.846
H -2.584 1.973 -0.402
H 2.667 -1.117 0.094
H 2.425 0.633 0.269
H 2.805 -0.346 1.686
H 0.959 -2.447 2.518
H -0.533 -2.711 1.615
H 1.036 -2.955 0.820
H -0.336 4.282 0.235

22
transition state, 239 kJ/mol above the reactant
C -1.491 -0.678 -0.982
C -0.030 -0.736 -0.623
C -0.562 0.371 -1.521
C -0.640 1.768 -1.016
C -1.829 2.369 -0.560
P 0.459 -0.348 1.084
C 2.252 -0.057 0.807
C 0.538 -2.064 1.738
S -1.533 3.568 0.590
H -2.174 -0.378 -0.197
H -1.879 -1.416 -1.668
H 0.556 -1.496 -1.130
H -0.283 0.259 -2.561
H 0.063 2.467 -1.462
H -2.830 2.030 -0.810
H 2.711 -0.864 0.233
H 2.388 0.882 0.273
H 2.760 0.025 1.768
H 0.968 -2.049 2.739
H -0.471 -2.468 1.811
H 1.138 -2.718 1.104
H -0.218 2.549 0.180

22
product, -2 kJ/mol relative to the reactant
C -1.602 -0.529 -0.287
C -0.095 -0.633 -0.380
C -0.841 0.463 -1.107
C -0.777 1.903 -0.641
C -2.001 2.633 -1.093
P 0.918 -0.301 1.093
C 2.579 -0.322 0.308
C 0.913 -1.991 1.810
S -3.178 3.176 -0.129
H -2.016 -0.165 0.645
H -2.192 -1.281 -0.788
H 0.273 -1.432 -1.017
H -0.895 0.339 -2.183
H 0.106 2.391 -1.069
H -2.097 2.761 -2.171
H 2.725 -1.216 -0.301
H 2.698 0.559 -0.322
H 3.346 -0.290 1.080
H 1.637 -2.041 2.623
H -0.073 -2.208 2.219
H 1.164 -2.748 1.065
H -0.702 1.947 0.444

Changing bonds at start, saddle and product (Å; atoms numbered as listed): S9–H22 1.34, 1.71, 2.82; C4–H22 2.72, 1.49, 1.09


CS(=O)(=O)/C=C/[C@@H]1C[C@H]1OC(F)(F)F → CS(=O)(O)=C=CC1CC1OC(F)(F)F ([1,3] hydrogen shift)

23
reactant, positions in Å
C -1.012 2.130 0.062
C 0.163 1.723 0.870
C -0.988 0.776 0.761
C -0.914 -0.460 -0.039
C 0.173 -0.932 -0.650
O 0.320 2.436 2.077
C 0.986 1.773 3.043
F 2.191 1.365 2.637
F 1.139 2.592 4.064
F 0.333 0.689 3.466
S 0.091 -2.452 -1.523
C 0.339 -1.977 -3.205
O -1.239 -2.973 -1.403
O 1.221 -3.236 -1.124
H -0.898 2.140 -1.010
H -1.655 2.885 0.485
H 1.098 1.500 0.376
H -1.617 0.722 1.638
H -1.831 -1.029 -0.145
H 1.159 -0.489 -0.596
H 1.285 -1.450 -3.291
H -0.494 -1.358 -3.527
H 0.373 -2.904 -3.774

23
transition state, 269 kJ/mol above the reactant
C -0.965 2.361 0.034
C 0.173 1.810 0.811
C -1.064 0.988 0.682
C -1.052 -0.227 -0.162
C 0.080 -0.810 -0.579
O 0.424 2.459 2.043
C 1.107 1.717 2.930
F 2.286 1.311 2.453
F 1.322 2.458 4.002
F 0.444 0.619 3.304
S -0.037 -2.350 -1.380
C 0.210 -2.169 -3.117
O -1.112 -3.270 -1.156
O 1.339 -2.738 -0.832
H -0.857 2.411 -1.038
H -1.529 3.156 0.496
H 1.064 1.488 0.294
H -1.700 0.952 1.555
H -2.028 -0.629 -0.433
H 1.348 -1.638 -0.388
H 1.000 -1.441 -3.272
H -0.728 -1.843 -3.559
H 0.497 -3.146 -3.496

23
product, 214 kJ/mol relative to the reactant
C -0.507 2.237 0.011
C 0.298 1.635 1.087
C -0.976 0.948 0.666
C -0.858 -0.324 -0.076
C 0.117 -0.523 -0.992
O 0.300 2.353 2.306
C 0.623 1.625 3.387
F 1.838 1.077 3.287
F 0.612 2.424 4.436
F -0.231 0.623 3.612
S 0.072 -2.059 -1.647
C -0.124 -1.891 -3.389
O -0.749 -3.149 -1.204
O 1.588 -2.526 -1.557
H -0.126 2.146 -0.995
H -1.057 3.132 0.258
H 1.229 1.145 0.846
H -1.800 1.040 1.357
H -1.590 -1.088 0.183
H 2.077 -1.750 -1.242
H 0.556 -1.128 -3.751
H -1.158 -1.608 -3.565
H 0.090 -2.864 -3.826

Changing bonds at start, saddle and product (Å; atoms numbered as listed): C5–H20 1.08, 1.53, 2.33; O14–H20 2.80, 1.19, 0.97